Calculated relative energies of isomers, kcal/mol (electronic energies, gas phase; best shapes found; machine-learned potential, ±0.6 kcal/mol)

CCC(C)C(=O)CS < CC[C@@H](C)[C@]1(O)CS1 < CCC(C)/C(O)=C\S < CC[C@@H](C)[C@H](O)C=S
0.0, 9.2, 9.9, 12.1

C=C1NCCC(=O)C1=S < O=C1CSC#CCCN1 < C=C=NCCC(=O)C=S < C=C1NCCC(=C=S)O1 < C=C=NCCC(O)=C=S < S=C1C[C@@]23NCC[C@@]12O3
0.0, 12.1, 24.9, 26.4, 40.1, 41.5